Calculated relative energies of isomers, kcal/mol (gas phase, electronic energies; best shapes found; ±0.6 kcal/mol)

CCC(=N)/C(Cl)=N/C  0
CCC1=C(Cl)N(C)N1  44
CCC1N=[N+](C)[C-]1Cl  59